Calculated reactions, lowest barriers found (gas phase, electronic energies; products apart; machine-learned potential, ±0.6 kcal/mol)

Reactant: CP(C)C1CCC1=O
Product: C=C.CP(C)C=C=O
Barrier: 53 kcal/mol
Reaction energy: 24 kcal/mol

Reactant: CP(C)C1CCC1=O
Product: C=C=O.C=CP(C)C
Barrier: 54 kcal/mol
Reaction energy: 28 kcal/mol

Reactant: CP(C)C1CCC1=O
Product: CP(C)C1(C=O)CC1
Barrier: 72 kcal/mol
Reaction energy: 8 kcal/mol

Reactant: CP(C)C1CCC1=O
Product: CP(C)[C@@H]1C[C@@H]1C=O
Barrier: 80 kcal/mol
Reaction energy: 8 kcal/mol

Reactant: CP(C)C1CCC1=O
Product: CP(C)C1=C(O)CC1
Barrier: 80 kcal/mol
Reaction energy: 12 kcal/mol

Reactant: CP(C)C1CCC1=O
Product: CP(C)CCC=C=O
Barrier: 81 kcal/mol
Reaction energy: 6 kcal/mol

Reactant: CP(C)C1CCC1=O
Product: CP(C)C1CC=C1O
Barrier: 82 kcal/mol
Reaction energy: 16 kcal/mol

Reactant: CP(C)C1CCC1=O
Product: CCC1C(=O)CP1C
Barrier: 92 kcal/mol
Reaction energy: -5 kcal/mol